Calculated barriers (electronic energies, gas phase; relative to separate molecules; closed-shell steps only)

product, barrier (kcal/mol)

Br.N#C/C=C\C(N)=O
N=C(Br)/C=C\C(N)=O	25.7 ± 0.6
N#CC(Br)CC(N)=O	42.5 ± 2.1
NC(=O)CC=C=NBr	42.9 ± 2.1

CCO.N#C/C=C/CC#N
CCOC(=N)/C=C/CC#N	51.5 ± 0.7
CCOC(=N)C/C=C/C#N	53.2 ± 0.7
N#CC/C=C/C(=N)CCO	82.0 ± 2.1

Br.CC(=O)O/C=C/C#N
CC(=O)Br.N#C/C=C/O	28.1 ± 0.6
CC(=O)OC(Br)C=C=N	33.1 ± 0.6

ClC(Cl)OC1C=C1
ClC1C=C1.O=CCl	26.2 ± 0.5
C1=CC1.O=C(Cl)Cl	38.0 ± 0.5

N#C/C=C\c1ccc(Cl)cc1
ClC1=CC2N=C=CC=C2C=C1	79.3 ± 2.1

CCC(C)=C=CN
CC/C(C)=C/C=N	52.4 ± 0.5
C=C.CC#CCN	60.4 ± 0.6
C.CCC#CC=N	84.0 ± 0.5